Computed reactions and their energies (gas phase, no zero-point energy; reactants and products apart; closed-shell steps only)

From C/N=C(/C)C=N.O=C1C=C(Cl)C1
* C/N=C(C)\C=[NH+]\C1(Cl)C=C([O-])C1, energy change +59 ± 4 kJ/mol  (addition)
* C=C(C=N)N(C)C1(O)C=C(Cl)C1, energy change -16 ± 4 kJ/mol  (addition)
* CN[C@@](C)(C=N)[C@H]1C(=O)C=C1Cl, energy change -79 ± 4 kJ/mol  (addition)
* C=N[C@@](C)(C=N)[C@@H]1C(=O)C[C@H]1Cl, energy change -107 ± 4 kJ/mol  (addition)
* C=N[C@@](C)(C=N)[C@]1(O)C=C(Cl)C1, energy change -39 ± 4 kJ/mol  (addition)
* C/N=C(/C)CNC1C(=O)C=C1Cl, energy change -59 ± 4 kJ/mol  (addition)
* C=N[C@@](C)(C=N)O[C@@H]1C=C(Cl)C1, energy change -1 ± 4 kJ/mol  (addition)

From CN1N=NS1.N=C/C(O)=C/N
* CN1NN(C(N)C(=O)C=N)S1, energy change +66 ± 3 kJ/mol  (addition)

From CCCC(Cl)(C#N)NC
* CCC/C(C#N)=N/C.Cl, energy change +47 ± 3 kJ/mol  (loss of hydrogen chloride)
* C=N.CCCC(Cl)=C=N, energy change +199 ± 3 kJ/mol
* C=CC.CNC(Cl)=C=N, energy change +246 ± 3 kJ/mol  (loss of propene)

From C=c1cco/c1=C\C
* CC1CC2=C1OC=C2, energy change +84 ± 2 kJ/mol  (ring closure (ring of 4))
* C=Cc1occc1C, energy change -48 ± 1 kJ/mol  ([1,5] hydrogen shift)
* C/C=C1/C/C1=C/C=O, energy change +137 ± 2 kJ/mol  ([1,5] shift of a group)

From CC(S)C=S.NOC(=S)Cl
* CC(C=S)SC(=S)Cl.NO, energy change -8 ± 3 kJ/mol

From CC(/C=C\N)OF
* C[C@@H]1O[C@H]1C=N.F, energy change -212 ± 2 kJ/mol  (loss of hydrogen fluoride)